Reactions found by calculation (gas phase, electronic energies; products apart, ions in contact; closed-shell steps only; machine-learned potential)

reactant: CS(C[C:1]#[O+])=[O:2]
product: C[S+]1C[C:1](=O)[O:2]1
bonds: formed C1–O2
reaction energy: -0.66 ± 0.02 eV
barrier: 0.11 ± 0.02 eV

reactant: CS([CH2:1]C#[O+])=[O:2]
product: C[S+]([CH:1]=C=O)[OH:2]
bonds: broken C1–H3; formed O2–H3
reaction energy: -0.71 ± 0.02 eV
barrier: 1.26 ± 0.02 eV

reactant: C[S:2](=O)[CH2:1]C#[O+]
product: C[S+:2]=O.O=C=[CH2:1]
bonds: broken C1–S2
reaction energy: +0.77 ± 0.02 eV
barrier: 1.34 ± 0.02 eV

reactant: [O+]#C[CH2:1][S:2]([CH3:3])=[O:4]
product: O=C=[CH2:1].[S+:2](=[CH2:3])[OH:4]
bonds: broken C1–S2, C3–H5; formed O4–H5
reaction energy: +0.64 ± 0.02 eV
barrier: 2.45 ± 0.02 eV

reactant: [O+]#[C:1]CS([CH3:2])=[O:3]
product: O=[C:1]1C[S+]([OH:3])[CH2:2]1
bonds: broken C2–H4; formed C1–C2, O3–H4
reaction energy: -0.47 ± 0.02 eV
barrier: 2.47 ± 0.02 eV

reactant: [O+]#[C:1]CO[C:2](F)(F)[F:3]
product: O=[C:1](C[O+]=[C:2](F)F)[F:3]
bonds: broken C2–F3; formed C1–F3
reaction energy: +0.17 ± 0.02 eV
barrier: 0.87 ± 0.02 eV

reactant: FC(F)(F)[O:4][CH2:1][C:2]#[O+:3]
product: FC(F)(F)/[O+:4]=[C:2]1/[CH2:1][O:3]1
bonds: broken C1–O4; formed C1–O3, C2–O4
reaction energy: +1.07 ± 0.02 eV
barrier: 2.31 ± 0.02 eV

reactant: O=[N+:2]([CH2:1]C#[O+])[O-:3]
product: O=[N:2][O:3][CH2:1]C#[O+]
bonds: broken C1–N2; formed C1–O3
reaction energy: -0.55 ± 0.02 eV
barrier: 1.32 ± 0.02 eV

reactant: [O+]#[C:2][CH2:1][N+]([O-])=[O:3]
product: O=[N+]1[CH2:1][O:3]1.[O+]#[C-:2]
bonds: broken C1–C2; formed C1–O3
reaction energy: +1.31 ± 0.02 eV
barrier: 1.49 ± 0.02 eV

reactant: O=[N+]([CH2:1]C#[O+])[O-:2]
product: O=C=[CH:1][N+](=O)[OH:2]
bonds: broken C1–H3; formed O2–H3
reaction energy: -0.51 ± 0.02 eV
barrier: 1.71 ± 0.02 eV

reactant: [O+]#[C:2][CH2:1]c1ccccc1
product: [O+]#[C-:2].c1ccc([CH2+:1])cc1
bonds: broken C1–C2
reaction energy: +0.50 ± 0.02 eV
barrier: 0.73 ± 0.02 eV

reactant: Nc1cc[c:2]([CH2:1]C#[O+])cc1
product: [NH2+]=C1C=C[CH:2]([CH:1]=C=O)C=C1
bonds: broken C1–H3; formed C2–H3
reaction energy: +0.28 ± 0.03 eV
barrier: 1.74 ± 0.03 eV

reactant: [O+]#CCc1ccc([NH2:2])[cH:1]c1
product: [O+]#CCC1=C[CH2:1]C(=[NH:2])C=C1
bonds: broken N2–H3; formed C1–H3
reaction energy: +1.61 ± 0.03 eV
barrier: 3.66 ± 0.03 eV

reactant: [CH2:1]([C:2]#[O+:3])[F:4]
product: [CH2:1]1[C:2]([F:4])=[O+:3]1
bonds: broken C1–F4; formed C1–O3, C2–F4
reaction energy: +1.37 ± 0.01 eV
barrier: 2.28 ± 0.01 eV

reactant: F[CH2:1][C:2]#[O+:3]
product: F[CH:1]1[CH:2]=[O+:3]1
bonds: broken C1–H4; formed C1–O3, C2–H4
reaction energy: +1.60 ± 0.01 eV
barrier: 2.41 ± 0.01 eV

reactant: C[O:2]C[CH2:1]C#[O+]
product: C[OH+:2]C[CH:1]=C=O
bonds: broken C1–H3; formed O2–H3
reaction energy: +0.49 ± 0.01 eV
barrier: 1.50 ± 0.01 eV

reactant: CO[CH2:2][CH2:1]C#[O+]
product: C/[O+]=[CH:2]/[CH:1]=C=O.[H:3][H:4]
bonds: broken C1–H3, C2–H4; formed H3–H4
reaction energy: +0.80 ± 0.01 eV
barrier: 3.24 ± 0.01 eV

reactant: C([CH2:1][CH2:3][O:4][CH3:5])#[O+:2]
product: C(=[CH2:1])=[O+:2][CH3:5].[CH2:3]=[O:4]
bonds: broken C1–C3, O4–C5; formed O2–C5
reaction energy: +1.81 ± 0.01 eV
barrier: 3.42 ± 0.02 eV

reactant: [O+]#[C:2][CH2:1]O
product: O=[CH:2][CH:1]=[OH+]
bonds: broken C1–H3; formed C2–H3
reaction energy: +0.56 ± 0.01 eV
barrier: 1.84 ± 0.01 eV

reactant: [CH2:1]([C:2]#[O+:3])[OH:4]
product: [CH2:1]1[C:2](=[OH+:4])[O:3]1
bonds: broken C1–O4; formed C1–O3, C2–O4
reaction energy: +0.72 ± 0.01 eV
barrier: 2.04 ± 0.01 eV

reactant: [CH2:1]([C:2]#[O+:3])[Br:4]
product: [CH2:1]1[C:2]([Br:4])=[O+:3]1
bonds: broken C1–Br4; formed C1–O3, C2–Br4
reaction energy: +1.57 ± 0.01 eV
barrier: 2.33 ± 0.01 eV

reactant: C([CH2:1][Br:3])#[O+:2]
product: C(=[CH2:1])=[O+:2][Br:3]
bonds: broken C1–Br3; formed O2–Br3
reaction energy: +2.68 ± 0.01 eV
barrier: 2.82 ± 0.09 eV

reactant: C[CH:3]([CH2:1][C:2]#[O+])[CH3:4]
product: C[CH+:3][CH2:1][CH3:4].[O+]#[C-:2]
bonds: broken C1–C2, C3–C4; formed C1–C4
reaction energy: +1.05 ± 0.01 eV
barrier: 1.38 ± 0.01 eV

reactant: C[CH:3](C)[CH2:1][C:2]#[O+]
product: C[C+:3](C)[CH3:1].[O+]#[C-:2]
bonds: broken C1–C2, C3–H4; formed C1–H4
reaction energy: +0.50 ± 0.01 eV
barrier: 1.82 ± 0.01 eV

reactant: C[CH:3](C)[CH2:1][C:2]#[O+]
product: C[C+:3](C)[CH2:1][CH:2]=O
bonds: broken C1–H4, C3–H5; formed C1–H5, C2–H4
reaction energy: +0.83 ± 0.01 eV
barrier: 2.49 ± 0.01 eV

reactant: C[CH:2](C)[CH2:1]C#[O+]
product: C[C:2](C)=[CH:1]C#[O+].[H:3][H:4]
bonds: broken C1–H3, C2–H4; formed H3–H4
reaction energy: +1.01 ± 0.01 eV
barrier: 2.85 ± 0.01 eV

reactant: CC(C[C:1]#[O+:2])[CH3:3]
product: CC1C[C:1](=[OH+:2])[CH2:3]1
bonds: broken C3–H4; formed C1–C3, O2–H4
reaction energy: +0.49 ± 0.01 eV
barrier: 3.49 ± 0.01 eV

reactant: C[CH:3](C)C[C:1]#[O+:2]
product: C[C:3]1(C)C[C:1]1=[OH+:2]
bonds: broken C3–H4; formed C1–C3, O2–H4
reaction energy: +1.46 ± 0.01 eV
barrier: 4.10 ± 0.01 eV

reactant: N=[C:2]=N[CH2:1][CH2:3]C#[CH:4]
product: N=[C:2](N=[CH2:1])[CH:4]=C=[CH2:3]
bonds: broken C1–C3; formed C2–C4
reaction energy: +0.12 ± 0.02 eV
barrier: 1.63 ± 0.02 eV

reactant: C#C[CH2:4][CH2:1][N:2]=C=[NH:3]
product: C#C[CH:4]=[CH2:1].C(#[N:2])[NH2:3]
bonds: broken C1–N2, C4–H5; formed N3–H5
reaction energy: +0.59 ± 0.02 eV
barrier: 2.15 ± 0.02 eV

reactant: C(C[C:3]#[CH:4])N=[C:1]=[NH:2]
product: C1C[C:3]2=[CH:4][NH:2][C:1]2=N1
bonds: formed C1–C3, N2–C4
reaction energy: +0.53 ± 0.02 eV
barrier: 2.38 ± 0.02 eV

reactant: N=[C:2]=[N:1]C[CH2:3]C#[CH:4]
product: N=[C:2]1[NH:1]C[CH:3]=C=[CH:4]1
bonds: broken C3–H5; formed N1–H5, C2–C4
reaction energy: +0.46 ± 0.02 eV
barrier: 3.05 ± 0.03 eV

reactant: C#CCC[N:1]=C=[NH:2]
product: C#CCC[NH:1]C#[N:2]
bonds: broken N2–H3; formed N1–H3
reaction energy: -0.19 ± 0.02 eV
barrier: 3.33 ± 0.02 eV

reactant: N=[C:2]=N[CH2:1]C[C:3]#[CH:4]
product: N=[C:2]1N=[CH:1]C[CH:3]=[CH:4]1
bonds: broken C1–H5; formed C2–C4, C3–H5
reaction energy: -1.61 ± 0.02 eV
barrier: 3.87 ± 0.09 eV

reactant: N=[C:2]=[N:1]CS(=O)([CH3:3])=[O:4]
product: N=[C:2]1[NH:1]CS(=O)(=[CH2:3])[O:4]1
bonds: broken C3–H5; formed N1–H5, C2–O4
reaction energy: +1.50 ± 0.02 eV
barrier: 2.87 ± 0.03 eV

reactant: CS(=O)(=O)[CH2:1]N=C=[NH:2]
product: CS(=O)([O-])=[CH:1][N+]#C[NH2:2]
bonds: broken C1–H3; formed N2–H3
reaction energy: +1.24 ± 0.02 eV
barrier: 3.14 ± 0.02 eV

reactant: CS(=O)(=O)[CH2:1][N:2]=C=N
product: CS(=O)([O-])=[CH:1][NH:2]C#[NH+]
bonds: broken C1–H3; formed N2–H3
reaction energy: +2.20 ± 0.03 eV
barrier: 3.71 ± 0.02 eV